Loss of hydrogen, calculated barrier and reaction energy (electronic energies, gas phase; products apart; closed-shell steps only)

(barrier, reaction energy; kcal/mol)
CC1(C)SC(CS)=C1S → CC1(C)S/C(=C/S)C1=S.[H][H]: 54.1 ± 0.6, 23.8 ± 0.6
CC(F)CCO → FC1CCOC1.[H][H]: 118.6 ± 0.4, 30.4 ± 0.4
CC(F)CF → C/C(F)=C/F.[H][H]: 108.7 ± 0.4, 38.7 ± 0.3
OCCC(O)F → O=C(F)CCO.[H][H]: 89.7 ± 0.5, 14.4 ± 0.4
CC#CC(C)F → C=C=C=C(C)F.[H][H]: 85.7 ± 0.4, 44.8 ± 0.4
CC(F)S → CC(F)=S.[H][H]: 83.8 ± 0.3, 27.3 ± 0.3
C/C=C(/S)CC(N)O → C[C@H]1S/C1=C\[C@H](N)O.[H][H]: 82.1 ± 2.1, 41.1 ± 0.6
C[SiH2]SBO → C[SiH]1SB1O.[H][H]: 59.4 ± 0.3, 37.6 ± 0.3
C=NP(CC)CC → CCP1CCC=N1.[H][H]: 98.5 ± 0.5, 12.3 ± 0.5
FCCC1CC1 → F/C=C\C1CC1.[H][H]: 109.6 ± 0.4, 35.2 ± 0.4
N#CCC(F)CO → N#CCC(F)C=O.[H][H]: 94.3 ± 0.5, 30.4 ± 0.5
C=C(C)C(=O)O[SiH3] → C=C1C[SiH2]OC1=O.[H][H]: 75.7 ± 0.5, 16.7 ± 0.5